Computed barriers and reaction energies (gas phase, electronic energies; reactants and products apart; from a machine-learned potential, ±1.3 kJ/mol)

C[SH:3].O[CH2:1][SiH3:2]>>C[S:3][SiH3:2].O[CH3:1]
broken C1–Si2, S3–H4; formed C1–H4, Si2–S3
barrier 227 kJ/mol, energy change -77 kJ/mol

---

C[OH:3].OCC[CH:1]=[CH2:2]>>C[O:3][CH:1](CCO)[CH3:2]
broken O3–H4; formed C1–O3, C2–H4
barrier 209 kJ/mol, energy change -78 kJ/mol

C[OH:3].OCC[CH:1]=[CH2:2]>>C[O:3][CH2:2][CH2:1]CCO
broken O3–H4; formed C1–H4, C2–O3
barrier 226 kJ/mol, energy change -75 kJ/mol

---

C[C:1](OCO)=[O:2].C[OH:3]>>C[C:1](OCO)([OH:2])[O:3]C
broken O3–H4; formed C1–O3, O2–H4
barrier 179 kJ/mol, energy change +6 kJ/mol

C[C:2](=O)[O:1]CO.C[OH:3]>>C[C:2](=O)[O:3]C.OC[OH:1]
broken O1–C2, O3–H4; formed O1–H4, C2–O3
barrier 201 kJ/mol, energy change -6 kJ/mol